Addition, calculated (gas phase, electronic energies; relative to separate molecules; closed-shell steps only; machine-learned potential)

(barrier, reaction energy; kcal/mol)
C=C=c1ocnc1=C.N/C=C(/S)CO → C=C[C@@]1([C@](S)(C=N)CO)OC=NC1=C: 28 ± 1, -35 ± 1
CC1=CC=CC1.CCCN1CC1 → C[C@@H]1C=C[C@@H]([C@H](C)CN2CC2)C1: 60 ± 2, -18 ± 1
C#CC(C)CS.CO/C(Cl)=C/O → C=C([C@@H](C)CS)[C@](Cl)(C=O)OC: 31 ± 1, -42 ± 1
C=CCCOCOC.Cl → COCOCCC(C)Cl: 38 ± 1, -23 ± 1
COCOCCN.O=[O+][O-] → COCOCC(N)OOO: 16 ± 2, -49 ± 1
C=COC.COCOCO → COCCOCOCOC: 67 ± 1, -8 ± 1